Isomers by computed energy, eV (gas phase, no zero-point energy; best shapes found)

CC1N=C(Cl)CCN1 < C=NC(C)NC(=C)Cl < CC1[N-]C(Cl)=CC[NH2+]1
0.00, 1.06 ± 0.02, 1.69 ± 0.02

CC1=C(F)C(=O)OC1 < CC(=O)COC#CF < CC12COC(=C1F)O2
0.00, 3.54 ± 0.09, 5.93 ± 0.09